Easiest reactions found, calculated (electronic energies, gas phase; relative to separate molecules; products apart, ions in contact; from a machine-learned potential)

product, barrier, reaction energy (kcal/mol)

C#[N+][O-].CS(=O)CC(=O)Cl
C[S+](/C=C(/[O-])Cl)O/C=N\O	18.2 ± 0.7	-12.6 ± 0.7
CS(=O)(=CN=O)CC(=O)Cl	22.8 ± 0.7	12.3 ± 0.7
CS(=O)CC(=O)O/N=C\Cl	25.1 ± 0.7	-31.6 ± 0.7
C#N.CS(=O)(=O)CC(=O)Cl	40.9 ± 0.7	-62.6 ± 0.7

---

C#[N+][O-].C[Si](C)(C)CC(=O)Cl
C[Si](C)(C)CC1(Cl)OC=NO1	21.4 ± 0.8	-26.8 ± 0.8
C[Si](C)(C)CC(=O)O/N=C\Cl	25.1 ± 0.8	-30.6 ± 0.8
C[Si](C)(C)C=C=O.O/N=C\Cl	32.6 ± 0.8	-3.6 ± 0.8
C[Si](C)(C)CC(=O)Cl.[C-]#[N+]O	41.2 ± 0.8	14.7 ± 0.8

---

C#[N+][O-].O=C(Cl)CCF
FCCC1(Cl)OC=NO1	18.9 ± 0.6	-29.6 ± 0.7
O=C(CCF)O/N=C\Cl	25.2 ± 0.6	-31.2 ± 0.6

---

C#[N+][O-].O=C(Cl)CB(O)O
O=C(CB(O)O)O/N=C\Cl	29.9 ± 0.7	-29.2 ± 0.7
O=C(Cl)CB(O)O/C=N\O	37.0 ± 0.7	-23.1 ± 0.7

---

C#[N+][O-].O=C(Cl)CF
FCC1(Cl)OC=NO1	18.1 ± 0.6	-31.1 ± 0.6
Cl.O=C(C#[N+][O-])CF	38.7 ± 0.6	1.2 ± 0.6
C#N.O=C(CF)OCl	53.7 ± 0.6	-14.7 ± 0.6
[O-][N+]#CC(O)(Cl)CF	55.0 ± 0.6	-5.0 ± 0.6

---

C#[N+][O-].O=C(Cl)COc1ccccc1
O=C(Cl)COC1=CC=C[C@H]2ON=C[C@@H]12	21.7 ± 1.0	-13.4 ± 1.0
O=C(COc1ccccc1)O/N=C\Cl	27.2 ± 1.0	-30.3 ± 1.0

---

C#[N+][O-].O=C(Cl)Cc1ccc(F)cc1
O=C(Cc1ccc(F)cc1)O/N=C\Cl	24.1 ± 1.0	-30.2 ± 1.0
C=[N+]=O.[O-]/C(Cl)=C\c1ccc(F)cc1	33.7 ± 1.0	23.2 ± 2.2
O=C(Cl)Cc1ccc(F)cc1.[C-]#[N+]O	52.6 ± 1.0	14.7 ± 1.0

---

O=C(Cl)CCF.c1ccoc1
FCC[C@]1(Cl)O[C@@H]2C=C[C@H]1O2	30.0 ± 0.8	11.4 ± 0.8
FC/C=C(/Cl)OC1CC=CO1	48.0 ± 0.8	15.2 ± 0.8
O=C(Cl)[C@H](CF)[C@@H]1C=CCO1	55.2 ± 0.8	-2.0 ± 0.8
O=C(Cl)C[C@H](F)[C@@H]1C=CCO1	65.5 ± 0.8	-7.5 ± 0.8